Isomers by computed energy, kcal/mol (gas phase, no zero-point energy; best shapes found; ±0.5 kcal/mol)

CC1(C)CCC(C)(CN)N1 < C=C(C)NC(C)(CC)CN < CCC(C)(CN)N=C(C)C
0.0, 15.4, 16.7

---

N=C1CNC1=O < [O-]C1=C=[NH+]NC1 < O=C=C1CNN1 < N=[NH+]CC#C[O-] < C=[NH+]NC#C[O-]
0.0, 50.9, 60.4, 77.8, 82.5